Computed reactions, easiest found (electronic energies, gas phase; reactants and products apart; closed-shell steps only)

# C=C(N)[C@H](N)[C@@H](C=O)CO
- C=C1N[C@H](O)[C@@H](CO)[C@H]1N: Ea = 39 ± 1 kcal/mol, ΔE = -4 ± 1 kcal/mol
- C[C@@]1(N)OC[C@H](C=O)[C@H]1N: Ea = 41 ± 1 kcal/mol, ΔE = -10 ± 1 kcal/mol
- N=C1C[C@H](O)[C@@H](CO)[C@H]1N: Ea = 42 ± 1 kcal/mol, ΔE = -10 ± 1 kcal/mol
- C[C@]1(N)OC[C@H](C=O)[C@H]1N: Ea = 49 ± 1 kcal/mol, ΔE = -10 ± 1 kcal/mol
- C=C(N)/C=C(/C=O)CO.N: Ea = 53 ± 1 kcal/mol, ΔE = +15 ± 1 kcal/mol
- CC(=N)[C@H](N)[C@@H](C=O)CO: Ea = 69 ± 1 kcal/mol, ΔE = +1 ± 1 kcal/mol
- C/C(N)=C/N.O=C=CCO: Ea = 71 ± 1 kcal/mol, ΔE = +24 ± 1 kcal/mol
- C=C(N)C(N)/C(=C\O)CO: Ea = 78 ± 1 kcal/mol, ΔE = +10 ± 1 kcal/mol
- C=C(N)C(N)CC=O.C=O: Ea = 99 ± 1 kcal/mol, ΔE = +23 ± 1 kcal/mol
# BOC(C)=O.FC12CN1CP2
- CC(=O)O[BH2-][PH+]1CN=C1CF: Ea = 58 ± 2 kcal/mol, ΔE = -38 ± 1 kcal/mol
- BOPCN1CC1(F)C(C)=O: Ea = 60 ± 1 kcal/mol, ΔE = -27 ± 1 kcal/mol
# ClC1=C2CCC(CO2)C1
- O=C1CC[C@@H]2C[C@@]1(Cl)C2: Ea = 23 ± 2 kcal/mol, ΔE = -57 ± 1 kcal/mol
- C=CCCC(=O)C(=C)Cl: Ea = 32 ± 1 kcal/mol, ΔE = -40 ± 1 kcal/mol
- Cl[C@H]1[C@H]2[C@@H]3CC[C@@]21OC3: Ea = 55 ± 1 kcal/mol, ΔE = +5 ± 1 kcal/mol